Loss of propene, calculated (gas phase, electronic energies; closed-shell steps only; from a machine-learned potential, ±2 kJ/mol)

(barrier; kJ/mol)
CBC(Cl)CC>>C=CC.CBCl  140
C=C(CF)CC(C)C>>C=C(C)CF.C=CC  249
C=CC[C@@H](C)[C@H](C)ON>>C=CC.C=CC(C)ON  260
CC=C=C(NCN)C(C)C>>C=CC.CCC#CNCN  276
CC(C)SC(O)S>>C=CC.OC(S)S  294
CCCOCCN>>C=CC.NCCO  307
CCN(OC)C(C)C>>C=CC.CCNOC  318